Isomers by computed energy, kJ/mol (gas phase, no zero-point energy; best shapes found)

| isomer | energy |
|---|---|
| CC1=CCO[C@H](C)[C@@H]1C=N | 0 |
| CC1C=C(CC=N)CCO1 | 10 ± 3 |
| C=C1CCO[C@H](C)[C@@H]1C=N | 12 ± 3 |
| C[C@H]1OCC=C2C[C@@H](N)[C@H]21 | 77 ± 3 |
| C/C=C1\C(=C/CO)CC1N | 107 ± 3 |

---

| isomer | energy |
|---|---|
| C/C=C/C(C)(C)C(C)=N | 0 |
| C=C(N)C(C)(C)/C=C/C | 14 ± 3 |
| CCC1N=C(C)C1(C)C | 18 ± 3 |
| C=C[C@H]1C(C)(C)[C@@]1(C)N | 58 ± 3 |

---

| isomer | energy |
|---|---|
| CC#CCOC(=O)CC#CC | 0 |
| C=C=C(C)OC(=O)CC#CC | 10 ± 2 |
| CC#C/C=C(/O)OCC#CC | 89 ± 2 |
| CC#CCOC1C=C=C(C)O1 | 229 ± 2 |

---

| isomer | energy |
|---|---|
| C=C([SiH3])[Si@H](CC)[C@@H](C)OC | 0 |
| CC[Si@]1([C@@H](C)OC)C[C@@H]1[SiH3] | 25 ± 3 |
| CC/[Si](=C(\C)OC)C(C)[SiH3] | 84 ± 3 |

---

| isomer | energy |
|---|---|
| C=C/C=C/C(=C)CN | 0 |
| C=C/C=C\C(=C)CN | 18 ± 2 |
| C=C(CN)C1C=CC1 | 66 ± 2 |
| C=C(CN)[C@H]1[C@H]2C[C@H]21 | 136 ± 2 |

---

| isomer | energy |
|---|---|
| C=CCC1=CCC(=O)O1 | 0 |
| C=CCc1ccc(O)o1 | 49 ± 2 |
| C=CC/C(O)=C/C=C=O | 109 ± 2 |
| O[C@H]1C=C[C@]2(C=CC2)O1 | 141 ± 2 |
| C=C1C[C@]12C=C[C@@H](O)O2 | 194 ± 2 |

---

| isomer | energy |
|---|---|
| CC12CCCC1=NCO2 | 0 |
| C=CC1(C)OCN=C1C | 39 ± 3 |
| C[C@H]1[C@@]2(C)N=CO[C@@]12C | 42 ± 3 |
| C=CC(C)(N=C)C(C)=O | 84 ± 3 |
| C=CC1(C)OCNC1=C | 87 ± 3 |
| C=CC(=C)/C(C)=N\CO | 105 ± 3 |
| C=CC1(C)OC=[NH+][C-]1C | 231 ± 3 |

---

| isomer | energy |
|---|---|
| C[C@H]1C[C@](C)(C(=O)F)[C@@H]1C | 0 |
| C=CC(C)C(C)(C)C(=O)F | 4 ± 3 |
| C[C@H]1C[C@@H]1C(C)(C)C(=O)F | 23 ± 3 |
| C/C=C/COC(F)=C(C)C | 131 ± 3 |

---

| isomer | energy |
|---|---|
| CC(=O)Oc1ccc(CF)o1 | 0 |
| CC(=O)OC1C=C/C(=C\F)O1 | 37 ± 3 |
| CC(=O)OC=C=CC(=O)CF | 122 ± 3 |

---

| isomer | energy |
|---|---|
| N=C1COC(=O)C1OC(F)(F)F | 0 |
| N#CCOC(=O)COC(F)(F)F | 0 |
| N#CCO/C(O)=C\OC(F)(F)F | 116 ± 4 |
| C=C=NOC(=O)COC(F)(F)F | 246 ± 4 |